Computed reactions, easiest found (electronic energies, gas phase; products apart; closed-shell steps only)

Start: CC[C@H]1C[C@]1(F)OC#CCl
  CCC1=C(F)C1.O=C=CCl   activation energy 2.24 ± 0.03 eV, ΔE = 0.62 ± 0.03 eV
  CCC1C=C1F.O=C=CCl   activation energy 2.27 ± 0.03 eV, ΔE = 0.73 ± 0.03 eV


Start: COC1CCC=C(C)[SiH2]1
  CO[SiH]1CCCC=C1C   activation energy 2.58 ± 0.03 eV, ΔE = -1.91 ± 0.03 eV


Start: C[C@H]1C[C@@H]2N[C@@]1(C)C2=O
  CC(=N)C(C)CC=C=O   activation energy 1.75 ± 0.09 eV, ΔE = -0.09 ± 0.03 eV
  C[C@H]1C=CC(=O)[C@]1(C)N   activation energy 2.52 ± 0.09 eV, ΔE = -0.92 ± 0.03 eV
  C=CCC1NC(C)=C1O   activation energy 2.58 ± 0.03 eV, ΔE = 1.11 ± 0.03 eV
  C[C@H]1C[C@@H]2N3[C@]2(O)[C@@]13C   activation energy 2.58 ± 0.03 eV, ΔE = 0.71 ± 0.03 eV
  C=C1C(=O)[C@@H](N)C[C@@H]1C   activation energy 3.15 ± 0.03 eV, ΔE = -0.69 ± 0.03 eV


Start: C=C[C@H](Cl)[C@]1(ON)CN1
  C=CC(Cl)C(=O)NCN   activation energy 2.17 ± 0.09 eV, ΔE = -3.19 ± 0.03 eV
  C=C/C(Cl)=C(\CN)ON   activation energy 2.77 ± 0.03 eV, ΔE = -0.45 ± 0.03 eV
  C=C=CC1(ON)CN1.Cl   activation energy 2.80 ± 0.03 eV, ΔE = 1.24 ± 0.03 eV
  C=CC(Cl)/C(=N\C)ON   activation energy 2.93 ± 0.03 eV, ΔE = -0.65 ± 0.03 eV
  C[C@H]1[C@H](Cl)[C@]2(ON)CN12   activation energy 3.59 ± 0.03 eV, ΔE = 0.14 ± 0.03 eV